Calculated start, saddle point and product (gas phase, electronic energies; ±0.7 kcal/mol)

O=C=C1C(=O)NCCC1P → O=C[C@@]12P[C@@H]1CCNC2=O

18
reactant, positions in Å
O 3.301 1.298 -0.163
C 2.189 1.014 -0.052
C 0.912 0.665 0.072
C 0.024 1.794 0.409
O 0.437 2.936 0.546
N -1.293 1.475 0.534
C -1.820 0.123 0.544
C -1.044 -0.745 -0.431
C 0.439 -0.767 -0.066
P 1.384 -1.663 -1.399
H -1.871 2.239 0.840
H -2.869 0.169 0.254
H -1.771 -0.314 1.547
H -1.168 -0.350 -1.442
H -1.443 -1.759 -0.412
H 0.555 -1.292 0.885
H 2.641 -1.654 -0.750
H 1.081 -2.972 -0.961

18
transition state, 43.4 kcal/mol above the reactant
O 3.167 1.229 -0.183
C 2.300 0.398 -0.119
C 0.887 0.408 0.049
C 0.122 1.641 0.329
O 0.652 2.727 0.484
N -1.238 1.481 0.383
C -1.895 0.196 0.508
C -1.227 -0.800 -0.425
C 0.248 -0.945 -0.045
P 1.282 -1.515 -1.457
H -1.729 2.314 0.664
H -2.942 0.320 0.236
H -1.859 -0.177 1.537
H -1.313 -0.431 -1.448
H -1.725 -1.766 -0.368
H 0.354 -1.554 0.852
H 2.609 -0.736 -0.186
H 1.990 -2.593 -0.858

18
product, 0.0 kcal/mol relative to the reactant
O 2.562 1.089 1.256
C 2.136 0.137 0.659
C 0.948 0.140 -0.243
C 0.247 1.467 -0.393
O 0.798 2.448 -0.846
N -1.048 1.465 0.026
C -1.726 0.314 0.597
C -1.379 -0.922 -0.218
C 0.126 -1.128 -0.198
P 1.072 -0.922 -1.766
H -1.510 2.358 -0.009
H -2.797 0.507 0.565
H -1.444 0.169 1.644
H -1.736 -0.773 -1.238
H -1.879 -1.802 0.183
H 0.490 -1.874 0.499
H 2.596 -0.866 0.765
H 2.228 -1.616 -1.333

Bond lengths, start to saddle to product (Å; atoms in order): P10–H17 1.42, 2.00, 2.96; C2–H17 2.79, 1.18, 1.11; C3–P10 2.79, 2.47, 1.86